Lowest calculated barriers found (gas phase, electronic energies; products apart)

C#CCCc1ccccc1
→ C=C=CC1C=CC=CC1=C: activation energy 51.2 ± 0.5 kcal/mol, energy change 30.7 ± 0.4 kcal/mol  ([3,3] sigmatropic shift)
→ C1=C[C@H]2C3=C[C@@H]1C=C2CC3: activation energy 74.5 ± 0.4 kcal/mol, energy change 51.7 ± 0.5 kcal/mol
→ C1=CC2=CCC=CC2C=C1: activation energy 78.1 ± 2.0 kcal/mol, energy change -4.3 ± 0.4 kcal/mol
→ C1=CC[C@@H]2C=CC=C[C@H]2C=1: activation energy 84.1 ± 0.4 kcal/mol, energy change 44.0 ± 0.4 kcal/mol
→ C1#CC2C=CCC(=C2)CC1: activation energy 105.3 ± 0.4 kcal/mol, energy change 64.0 ± 0.5 kcal/mol
→ C#C.C=Cc1ccccc1: activation energy 110.7 ± 0.4 kcal/mol, energy change 26.1 ± 0.4 kcal/mol  (loss of acetylene)
→ C1#C[C@@H]2C=CC=C[C@H]2CC1: activation energy 110.7 ± 0.6 kcal/mol, energy change 52.7 ± 0.5 kcal/mol

C=CC(=C)C(CC)SC
→ C=C/C(C)=C/CC.C=S: activation energy 41.4 ± 0.6 kcal/mol, energy change 24.4 ± 0.6 kcal/mol

CS(=O)C#CCCN
→ C[S+](O)C#C[CH-]CN: activation energy 39.5 ± 0.6 kcal/mol, energy change 27.6 ± 0.6 kcal/mol  ([1,5] hydrogen shift)
→ C=C=CS(C)=O.C=N: activation energy 47.8 ± 0.6 kcal/mol, energy change 20.2 ± 0.6 kcal/mol
→ [CH2-][S+](O)C#CCCN: activation energy 51.3 ± 0.6 kcal/mol, energy change 30.6 ± 0.6 kcal/mol  ([1,3] hydrogen shift)
→ CC(=C=S=O)CCN: activation energy 56.0 ± 2.1 kcal/mol, energy change -14.5 ± 0.6 kcal/mol  ([1,3] shift of a group)
→ CS(=O)/C=C1\CCN1: activation energy 69.1 ± 0.6 kcal/mol, energy change -13.5 ± 0.6 kcal/mol